[1,2] shift of a group, calculated (electronic energies, gas phase; closed-shell steps only; machine-learned potential)

(barrier, reaction energy; kcal/mol)
O=C=C1C(O)=C2CC1O2 | O=C=C1[C@H]2C[C@]1(O)[C]O2 | 10.1 ± 0.4 | -10.8 ± 0.4
C[C@H]1CC[C@@H](Cl)S1 | CC1CC[CH-][S+]1Cl | 38.8 ± 0.5 | +26.5 ± 0.5
C[C@]12C[C@H]1[C@H](O)S[C@@]2(F)Br | CC12CC1C(O)[S+](Br)[C-]2F | 40.0 ± 0.7 | +27.2 ± 0.7
CP/C(O)=N/O | CPN(O)[C]O | 52.2 ± 0.4 | +29.2 ± 0.4
C=CC(SC)SC | C=C[CH-][S+](C)SC | 54.9 ± 2.1 | +32.9 ± 0.5
O=NC(=O)P(O)CF | C=P(O)(F)C(=O)N=O | 56.0 ± 2.1 | -7.2 ± 2.1
C[C@H]1CCNO[C@H]1N | CC1CC[NH+]([O-])C1N | 56.7 ± 2.1 | +14.6 ± 0.6
C1O[C@H]2CO[C@@H]1S2 | [CH-]1COC2CO[S+]12 | 63.5 ± 0.6 | +40.3 ± 0.5
CC(=O)OC(C)C[N+](=O)[O-] | CC(=O)OC(C)CON=O | 66.6 ± 0.7 | +1.9 ± 0.7
COC(=O)CC(=O)OC(C)C[N+](=O)[O-] | COC(=O)CC(=O)OC(C)CON=O | 66.9 ± 1.0 | +1.9 ± 1.0
CC(CF)OC(=O)C[N+](=O)[O-] | CC(CF)OC(=O)CON=O | 67.1 ± 0.8 | +0.7 ± 0.8
CC(C[N+](=O)[O-])OC(=O)CB(O)O | CC(CON=O)OC(=O)CB(O)O | 68.5 ± 0.9 | +2.7 ± 0.9